Computed reactions and their energies (gas phase, no zero-point energy; reactants and products apart; machine-learned potential, ±0.8 kcal/mol)

reaction, reaction energy (kcal/mol)
C=[N+](C)[O-].CC(=O)/C=C/S(C)(=O)=O>>CC(=O)[C@H]1ON(C)C[C@@H]1S(C)(=O)=O,-36.1
C=CC(=O)Cc1ccco1.C=[N+](C)[O-]>>CN1CC(C(=O)Cc2ccco2)CO1,-30.2
C=CC(=O)Cc1ccco1.C=[N+](C)[O-]>>C=CC([O-])(CO[N+](=C)C)c1ccco1,+43.2
C=[N+](C)[O-].CC(=O)/C=C/C#N>>CC(=O)[C@H]1CN(C)O[C@@H]1C#N,-27.3
C=[N+](C)[O-].CC(=O)/C=C/C#N>>CN1COC(C)(/C=C/C#N)O1,-16.1
C=[N+](C)[O-].CC(=O)/C=C/C#N>>CC(=O)/C=C/C1=NCN(C)O1,-25.7
C=[N+](C)[O-].CC(=O)/C=C/C#N>>C=[N+]([O-])CC(C)(O)/C=C/C#N,-14.2
C=[N+](C)[O-].CC(=O)/C=C/[Si](C)(C)C>>CC(=O)[C@H]1ON(C)C[C@@H]1[Si](C)(C)C,-30.1
C=[N+](C)[O-].CC(=O)/C=C/CCl>>CC(=O)[C@H]1CN(C)O[C@@H]1CCl,-31.9
C=[N+](C)[O-].CC(=O)/C=C/CCl>>C=CC(ON(C)CCl)C(C)=O,-13.2
C=[N+](C)[O-].CC(=O)/C=C/CCl>>CC(=O)/C=C/CON(C)CCl,-12.5
C=[N+](C)[O-].CC(=O)/C=C/CCl>>C=NC.COC(=O)/C=C/CCl,-37.6
C=[N+](C)[O-].CC(=O)/C=C/CCl>>C=NOC(C)(/C=C/CCl)OC,-7.2
C=CC(=O)CC.C=[N+](C)[O-]>>CCC(=O)C1CCN(C)O1,-32.1
C=CC(=O)CC.C=[N+](C)[O-]>>C=CC(O)(CC)C[N+](=C)[O-],-12.2
C=CC(=O)CC.C=[N+](C)[O-]>>C=[N+]([O-])CC/C=C(\O)CC,-14.4